Calculated reaction energies (electronic energies, gas phase; reactants and products apart; closed-shell steps only; machine-learned potential, ±2 kJ/mol)

Reactions of CC=C=C(O)F.CNC(N)N
1. C/C=C\C(=O)F.CNC(N)N; energy change -177 kJ/mol
2. CNC(N)(N)C(C)/C=C(/O)F; energy change -178 kJ/mol  (addition)
Reactions of CC[C@H](C)[C@](N)(S)C(C)C
1. CC[C@H](C)[C@]([NH3+])([S-])C(C)C; energy change 72 kJ/mol  ([1,3] hydrogen shift)
2. CC(C)C(N)=S.CCCC; energy change -7 kJ/mol
3. C=CC.CCC(C)[C-](N)[SH2+]; energy change 376 kJ/mol  (loss of propene)
4. CC/C(C)=C(/N)S.CCC; energy change 61 kJ/mol
Reactions of COCC(N)=O
1. COCC(=N)O; energy change 51 kJ/mol  ([1,3] hydrogen shift)
2. CO/C=C(\N)O; energy change 110 kJ/mol  ([1,3] hydrogen shift)
3. C=C(N)O.C=O; energy change 137 kJ/mol  (loss of formaldehyde)
4. COC=C=O.N; energy change 210 kJ/mol  (loss of ammonia)
5. COC1(N)CO1; energy change 144 kJ/mol
6. NC1(O)COC1; energy change 115 kJ/mol
7. N.O=C1COC1; energy change 155 kJ/mol  (loss of ammonia)
8. CNC(=O)CO; energy change -21 kJ/mol
9. COC.N=C=O; energy change 78 kJ/mol  (loss of isocyanic acid)
Reactions of ClC1=C=NC2(CC2)CO1
1. C=C1CC1.N#CC(=O)Cl; energy change -106 kJ/mol  (retro-[4+2] cycloaddition)
2. N#CC1(Cl)OCC12CC2; energy change -175 kJ/mol  ([1,3] shift of a group)
3. C=O.ClC#CN=C1CC1; energy change 101 kJ/mol  (retro-[4+2] cycloaddition)
Reactions of OCc1ccno1
1. N=C=CC(=O)CO; energy change -32 kJ/mol
2. C1=NOC2(C1)CO2; energy change 116 kJ/mol
3. O/C=C1\C=CNO1; energy change 132 kJ/mol  ([1,5] hydrogen shift)
4. C=O.c1cnoc1; energy change 86 kJ/mol  (loss of formaldehyde)
5. O/C=C1/C=CNO1; energy change 113 kJ/mol  ([1,5] hydrogen shift)
Reactions of NC1=CCC=C1
1. NC1=CC=CC1; energy change 1 kJ/mol  ([1,5] hydrogen shift)
2. N=C1C=CCC1; energy change -14 kJ/mol  ([1,3] hydrogen shift)